Computed reactant, transition state and product (gas phase, no zero-point energy; ±0.5 kcal/mol)

FC1(F)OCCO1 → CC=O.O=C(F)F (loss of acetaldehyde)

Start (Å)
F -2.1 -0.9 -0.7
C -0.8 -0.5 -0.9
F -0.6 -0.6 -2.2
O -0.7 0.9 -0.6
C 0.1 1.0 0.5
C 1.0 -0.2 0.4
O 0.1 -1.2 -0.2
H 0.6 2.0 0.5
H -0.6 1.0 1.4
H 1.8 -0.1 -0.2
H 1.3 -0.6 1.4

Saddle point (Å), 74 kcal/mol above the start
F -2.2 -0.9 -1.0
C -0.9 -0.7 -1.0
F -0.5 -0.6 -2.3
O -0.8 0.9 -0.5
C -0.1 0.9 0.6
C 1.1 0.1 0.6
O -0.2 -1.4 -0.3
H 1.0 1.6 0.5
H -0.5 1.2 1.5
H 1.6 -0.0 -0.4
H 1.6 -0.1 1.5

Product (Å), +3 kcal/mol from the start
F -2.2 -1.3 -1.6
C -0.9 -1.3 -1.7
F -0.6 -0.4 -2.6
O -1.0 0.8 -0.0
C -0.2 1.1 0.8
C 1.1 0.6 1.0
O -0.1 -1.9 -1.1
H 1.9 1.4 0.9
H -0.5 1.9 1.6
H 1.3 -0.2 0.2
H 1.3 0.1 1.9

Bond lengths, start to saddle to product (Å; atoms in order): C2–O4 1.37, 1.64, 2.66; C5–H8 1.08, 1.26, 2.12; C6–O7 1.43, 2.14, 3.45; C6–H8 2.19, 1.47, 1.09